Computed reactions and their energies (gas phase, electronic energies; relative to separate molecules; products apart, ions in contact; closed-shell steps only; from a machine-learned potential)

Start: NN.O=C(O)CCBr
- N[NH2+]CCC(=O)O.[Br-]: energy change -14.2 ± 0.6 kcal/mol
- NNC(=O)CCBr.O: energy change -7.5 ± 0.6 kcal/mol

* * *

Start: CCC1(C)PC1=O
- CCC(C)=P.[C-]#[O+]: energy change -6.2 ± 0.5 kcal/mol
- C=C(CC)C(=O)P: energy change -8.1 ± 0.5 kcal/mol
- C=C(CC)C(O)=P: energy change -3.9 ± 0.5 kcal/mol
- CCC(=O)C(C)=P: energy change -13.1 ± 0.5 kcal/mol
- CCC1(C)P=C1O: energy change +5.8 ± 0.5 kcal/mol

* * *

Start: C#CCCBr.CO
- C=C(CCBr)OC: energy change -35.7 ± 0.5 kcal/mol
- CO/C=C/CCBr: energy change -30.1 ± 0.5 kcal/mol
- C/C=C(\O)CCBr: energy change -46.2 ± 0.5 kcal/mol
- C=C(CO)CCBr: energy change -39.3 ± 0.5 kcal/mol

* * *

Start: C=C(ON)C(N)(S)CO
- C=C(ON)C([NH3+])([S-])CO: energy change +10.3 ± 0.6 kcal/mol
- C/C(ON)=C(\N)S.C=O: energy change +19.0 ± 0.6 kcal/mol
- C[C@]1(ON)S[C@]1(N)CO: energy change -9.6 ± 0.6 kcal/mol

* * *

Start: C=c1cco/c1=C(\O)F
- OC1(F)CC2=C1OC=C2: energy change +13.2 ± 0.7 kcal/mol
- O=C(F)C1=C(/C=C\O)C1: energy change +11.1 ± 0.7 kcal/mol
- C=c1ccoc1=C=O.F: energy change +18.2 ± 0.6 kcal/mol
- Cc1ccoc1C(=O)F: energy change -38.0 ± 0.6 kcal/mol
- C=C1C=COC1C(=O)F: energy change -17.7 ± 0.6 kcal/mol
- O=C/C=C1/C/C1=C(/O)F: energy change +19.0 ± 0.7 kcal/mol

* * *

Start: C/C=C(/OC(C)F)N(C)S
- C=CF.CCC(=O)N(C)S: energy change +0.8 ± 0.7 kcal/mol

* * *

Start: C[C@H](O)[C@H](S)CO
- C=CC(S)CO.O: energy change +15.9 ± 0.5 kcal/mol
- C[C@H](O)[C@@H]1S[C@@H]1O.[H][H]: energy change +32.0 ± 0.5 kcal/mol
- C=C(S)C(C)O.O: energy change +11.1 ± 0.5 kcal/mol
- C[C@@H](S)[C@@H](O)CO: energy change +0.2 ± 0.5 kcal/mol
- C/C=C(\S)CO.O: energy change +11.9 ± 0.5 kcal/mol
- C[C@H](O)[C@@H](O)CS: energy change -2.2 ± 0.5 kcal/mol
- CC(O)C=S.CO: energy change +25.2 ± 0.5 kcal/mol
- C=O.CC(O)CS: energy change +19.3 ± 0.5 kcal/mol
- CC=O.OCCS: energy change +15.1 ± 0.5 kcal/mol
- C[C@H](O)C[C@@H](O)S: energy change -1.8 ± 0.5 kcal/mol

* * *

Start: CBr.[SiH4]
- C.[SiH3]Br: energy change -37.1 ± 0.2 kcal/mol
- [H][H].[SiH3]CBr: energy change +6.1 ± 0.2 kcal/mol

* * *

Start: O=N/C(F)=N\CC1C=C1
- O/N=C(F)\N=C\C1C=C1: energy change -23.4 ± 2.1 kcal/mol
- FC1=NO[C@H]2[C@H]3CN1[C@H]32: energy change -32.9 ± 2.1 kcal/mol
- FC1=NOC2C=CCN12: energy change -71.5 ± 2.1 kcal/mol

* * *

Start: CCC(C=N)/C=C\O
- CC[C@H]1[C@H](N)[C@@H]1C=O: energy change +2.9 ± 0.6 kcal/mol
- CC[C@H]1[C@@H](N)[C@H]1C=O: energy change +5.3 ± 0.6 kcal/mol
- C#N.CC/C=C/CO: energy change +16.7 ± 0.6 kcal/mol
- C=N.CC/C=C\C=O: energy change +23.3 ± 0.6 kcal/mol
- CC.N=C/C=C\C=O: energy change +17.0 ± 0.6 kcal/mol
- CC[C@H]1C=N[C@H](O)C1: energy change -12.8 ± 0.6 kcal/mol
- CC[C@H]1C=N[C@@H](O)C1: energy change -13.1 ± 0.6 kcal/mol

* * *

Start: NCC1CC1.P[C@H]1C2=C[C@@H]21
- C=C1C=CC1P.C=CCN: energy change -55.7 ± 0.7 kcal/mol

* * *

Start: C=CC(OC)C(=C=O)CC
- CC[C@]12C(=O)C[C@H]1[C@@H]2OC: energy change +1.7 ± 0.4 kcal/mol
- C/C=C/C(=C=O)CC.C=O: energy change +4.8 ± 0.4 kcal/mol
- CCC#COC/C=C/OC: energy change +36.0 ± 0.4 kcal/mol
- C#C.CC/C(C=O)=C/OC: energy change +32.4 ± 0.4 kcal/mol